Lowest calculated barriers found (gas phase, no zero-point energy; reactants and products apart; closed-shell steps only)

Start: C[C@@H]1C[C@H](C)N[C@]1(C)N

| product | barrier (kcal/mol) | reaction energy (kcal/mol) |
|---|---|---|
| CC1=N[C@@H](C)C[C@H]1C.N | 56 ± 1 | +6 ± 1 |
| C.C[C@@H]1C[C@H](C)N=C1N | 80 ± 1 | +2 ± 1 |

Start: C[C@@H]1C[C@H](Br)/C1=C(\Br)C#N

| product | barrier (kcal/mol) | reaction energy (kcal/mol) |
|---|---|---|
| Br.CC1C=C/C1=C(\Br)C#N | 55 ± 2 | +21 ± 1 |
| N=C=C(Br)[C@@]12C[C@@H]1C[C@@H]2Br | 85 ± 2 | +31 ± 1 |
| CC1CC(Br)=C1C(Br)=C=N | 94 ± 1 | +25 ± 1 |

Start: CCC(=O)COC(C)F

| product | barrier (kcal/mol) | reaction energy (kcal/mol) |
|---|---|---|
| C=COCC(=O)CC.F | 58 ± 1 | +23 ± 1 |
| C=C(O)CC.CC(=O)F | 63 ± 1 | +3 ± 1 |
| C/C=C(/O)COC(C)F | 72 ± 1 | +10 ± 1 |
| CC/C(O)=C/OC(C)F | 80 ± 1 | +8 ± 1 |
| CC[C@@]1(O)CO[C@@H](F)C1 | 82 ± 1 | -3 ± 1 |
| CC.CC(F)OC=C=O | 89 ± 1 | +38 ± 1 |

Start: C#COCN=O.C=C=C(F)OC

| product | barrier (kcal/mol) | reaction energy (kcal/mol) |
|---|---|---|
| C#CC(F)(/C=C/OCN=O)OC | 31 ± 1 | -52 ± 1 |